Isomers, calculated energies in kcal/mol (electronic energies, gas phase; best shapes found; machine-learned potential, ±0.8 kcal/mol)

N#CC[C@H]1CS[C@@]1(F)N=C=S < N#C/C=C\CS/C(F)=N\C=S < N#CCC(C=S)/C(F)=N\C=S < F[C@]12NC(=S)N=C=C[C@H]1CS2
0.0, 18.0, 19.7, 34.9